Lowest calculated barriers found (gas phase, electronic energies; products apart; ±0.6 kcal/mol)

**C/C(CN)=C(\O)OC#CF**
  CC(=C=O)CN.OC#CF   Ea = 45.8 kcal/mol, ΔE = 9.7 kcal/mol

---

**C=NC[C@@H](O)[Si@H](N)O**
  O[C@@H]1CNCN[Si@@H]1O   Ea = 50.9 kcal/mol, ΔE = -4.9 kcal/mol
  C=NC.N[SiH](O)C=O   Ea = 51.4 kcal/mol, ΔE = 22.0 kcal/mol
  N[Si@H](O)[C@H]1CNCO1   Ea = 54.3 kcal/mol, ΔE = -5.8 kcal/mol
  C=NCC[Si](N)(O)O   Ea = 57.7 kcal/mol, ΔE = -51.0 kcal/mol